Lowest calculated barriers found (gas phase, electronic energies; products apart; closed-shell steps only; machine-learned potential)

reaction, barrier, reaction energy (kcal/mol)
C[C@@]1(F)O[C@H]1CBr -> Br.C=COC(=C)F | 55.7 ± 0.6 | 21.9 ± 0.5
C[C@@]1(F)O[C@H]1CBr -> C=C(F)C(O)CBr | 64.1 ± 0.5 | -2.1 ± 0.5
C[C@@]1(F)O[C@H]1CBr -> CC(O)(F)/C=C/Br | 64.2 ± 0.5 | -11.9 ± 0.5
C[C@@]1(F)O[C@H]1CBr -> CC(F)C(=O)CBr | 65.2 ± 2.1 | -15.0 ± 0.5
C[C@@]1(F)O[C@H]1CBr -> C=C1OC1CBr.F | 66.5 ± 0.5 | 28.2 ± 0.5
C[C@@]1(F)O[C@H]1CBr -> CC(O)(F)/C=C\Br | 66.8 ± 0.5 | -9.7 ± 0.5
N=NCC1CCO1 -> C=COCC.N#N | 52.9 ± 0.5 | -58.9 ± 0.5
N=NCC1CCO1 -> N=N/C=C\CCO | 60.3 ± 0.5 | -11.6 ± 0.5
N=NCC1CCO1 -> N=N/C=C/CCO | 61.6 ± 0.5 | -11.5 ± 0.5
N=NCC1CCO1 -> C1=COC1.C=NN | 62.6 ± 0.5 | 28.0 ± 0.5
N=NCC1CCO1 -> C=CCN=N.C=O | 66.9 ± 0.5 | 12.4 ± 0.5
N=NCC1CCO1 -> C=C.N=NCC=O | 69.6 ± 0.5 | 8.8 ± 0.5
BOC(N)/C(F)=N/O -> NC(/C=N/O)OBF | 46.7 ± 0.6 | -53.8 ± 0.6
BOC(N)/C(F)=N/O -> B=O.N/C=C(/F)NO | 49.0 ± 0.6 | 6.9 ± 0.6
BOC(N)/C(F)=N/O -> BO.N=C/C(F)=N/O | 49.3 ± 0.6 | 10.1 ± 0.6
BOC(N)/C(F)=N/O -> BO.N/C=C(/F)N=O | 55.1 ± 0.7 | 22.6 ± 0.6
BOC(N)/C(F)=N/O -> BOC=N.ON[C]F | 66.5 ± 0.6 | 49.2 ± 0.6
BOC(N)/C(F)=N/O -> BOC=N.O/N=C\F | 73.5 ± 0.6 | 16.9 ± 0.6
BOC(N)/C(F)=N/O -> BO/C(N)=C(\F)NO | 74.8 ± 0.6 | 12.6 ± 0.6
CC(C)=NC1C=CCC1 -> CC(C)N1[C@@H]2C=CC[C@@H]21 | 55.7 ± 0.6 | 16.1 ± 0.6
CC(C)=NC1C=CCC1 -> C=C(C)/N=C/C=C\CC | 74.1 ± 0.6 | 12.1 ± 0.6
CC(C)=NC1C=CCC1 -> C=C(C)/N=C\C=C/CC | 75.2 ± 0.6 | 14.7 ± 0.6
CC(C)=NC1C=CCC1 -> C=C/C=C(\C)N=C(C)C | 86.5 ± 0.6 | 7.6 ± 0.6
CC(C)=NC1C=CCC1 -> CC1=N[C@@H]2CC[C@H](C1)C2 | 92.8 ± 0.7 | -20.0 ± 0.6